Isomers by computed energy, kJ/mol (electronic energies, gas phase; best shapes found; from a machine-learned potential, ±3 kJ/mol)

O=NSCC(=O)CO  0
O=NOCC(=O)CS  52
O=NOCC1(O)CS1  80
O=NO/C=C(/O)CS  88
O=NOC/C(O)=C\S  88

CO/C(C=S)=C(/F)CO  0
CO/C(C=S)=C(\F)CO  5
CO/C(F)=C(/C=S)OC  21
CO/C(=C/S)C1(F)CO1  39
CO[C@H](C=S)[C@@]1(F)CO1  46
CO[C@H](C=S)[C@]1(F)CO1  46